Lowest calculated barriers found (gas phase, no zero-point energy; relative to separate molecules; closed-shell steps only; from a machine-learned potential)

{
 "reactant": "C1=CCC=C1.OCC(F)F",
 "reactions_kcal_mol": [
  {
   "product": "FC(F)COC1C=CCC1",
   "barrier": 51.3,
   "reaction_energy": -10.7,
   "error": 0.7,
   "type": "addition"
  },
  {
   "product": "OCC(F)(F)C1C=CCC1",
   "barrier": 58.7,
   "reaction_energy": -23.9,
   "error": 2.1,
   "type": "addition"
  }
 ]
}

{
 "reactant": "C1=CCC=C1.OC[SiH3]",
 "reactions_kcal_mol": [
  {
   "product": "OC[SiH2]C1C=CCC1",
   "barrier": 28.0,
   "reaction_energy": -26.1,
   "error": 0.6,
   "type": "addition"
  },
  {
   "product": "[SiH3]COC1C=CCC1",
   "barrier": 45.8,
   "reaction_energy": -13.7,
   "error": 0.6,
   "type": "addition"
  },
  {
   "product": "O[C@@H]([SiH3])[C@H]1C=CCC1",
   "barrier": 46.8,
   "reaction_energy": -22.1,
   "error": 2.1,
   "type": "addition"
  },
  {
   "product": "OC[C@@H]1C=C[C@H]([SiH3])C1",
   "barrier": 51.8,
   "reaction_energy": -24.9,
   "error": 0.6
  },
  {
   "product": "[SiH3]COC1CC=CC1",
   "barrier": 52.0,
   "reaction_energy": -13.8,
   "error": 0.6,
   "type": "addition"
  }
 ]
}

{
 "reactant": "C1=CCC=C1.CC(C)CO",
 "reactions_kcal_mol": [
  {
   "product": "CC(C)C[C@@H]1CC=C[C@@H]1O",
   "barrier": 85.9,
   "reaction_energy": -20.1,
   "error": 0.4
  }
 ]
}

{
 "reactant": "C1=CCC=C1.OCOc1ccccc1",
 "reactions_kcal_mol": [
  {
   "product": "OCO[C@@]12C=CC=C[C@@H]1[C@@H]1C=C[C@H]2C1",
   "barrier": 38.6,
   "reaction_energy": 7.1,
   "error": 0.7,
   "type": "[4+2] cycloaddition"
  }
 ]
}

{
 "reactant": "C1=CCC=C1.COC(=O)CO",
 "reactions_kcal_mol": [
  {
   "product": "CO[C@@]1(CO)O[C@H]2C=C[C@@H]1C2",
   "barrier": 34.3,
   "reaction_energy": 8.1,
   "error": 0.5,
   "type": "[4+2] cycloaddition"
  },
  {
   "product": "COC(=O)COC1C=CCC1",
   "barrier": 50.7,
   "reaction_energy": -7.4,
   "error": 0.5,
   "type": "addition"
  },
  {
   "product": "CO[C@@H]1C=C[C@H](C(=O)CO)C1",
   "barrier": 53.2,
   "reaction_energy": -1.2,
   "error": 0.4
  },
  {
   "product": "O=C(CO)OCC1C=CCC1",
   "barrier": 55.6,
   "reaction_energy": -20.9,
   "error": 0.5,
   "type": "addition"
  }
 ]
}

{
 "reactant": "C1=CCC=C1.OCCc1ccccc1",
 "reactions_kcal_mol": [
  {
   "product": "C1=CC(OCCc2ccccc2)CC1",
   "barrier": 54.1,
   "reaction_energy": -11.4,
   "error": 0.6,
   "type": "addition"
  },
  {
   "product": "C1=CCC(OCCc2ccccc2)C1",
   "barrier": 56.0,
   "reaction_energy": -11.4,
   "error": 0.6,
   "type": "addition"
  }
 ]
}